Computed reactions, easiest found (electronic energies, gas phase; products apart; closed-shell steps only; ±2 kJ/mol)

reactant: CCSCB(C)O
product: C.OB1CCSC1
reaction energy: 27 kJ/mol
barrier: 256 kJ/mol

reactant: CCSCB(C)O
product: C.CCSCB=O
reaction energy: 52 kJ/mol
barrier: 271 kJ/mol

reactant: CCSCB(C)O
product: CSCCB(C)O
reaction energy: 13 kJ/mol
barrier: 275 kJ/mol

reactant: CCSCB(C)O
product: CB=O.CCSC
reaction energy: 46 kJ/mol
barrier: 275 kJ/mol

reactant: CCSCB(C)O
product: C=C.CB(O)CS
reaction energy: 104 kJ/mol
barrier: 323 kJ/mol

reactant: CCSCB(C)O
product: C.CB1CSCO1
reaction energy: 53 kJ/mol
barrier: 370 kJ/mol